Calculated start, saddle point and product (gas phase, electronic energies; machine-learned potential, ±0.7 kcal/mol)

CC(=O)[O-].COCBr → COCOC(C)=O.[Br-] (substitution at carbon)

Start (Å)
C -0.52 -0.70 -1.81
Br -0.99 0.07 -3.67
O -1.64 -1.12 -1.18
C -2.35 -0.06 -0.56
H -0.01 0.12 -1.32
H 0.11 -1.53 -2.06
H -2.80 0.58 -1.32
H -1.67 0.51 0.07
H -3.14 -0.52 0.04
C 2.14 0.50 2.22
C 1.30 0.20 0.97
O 0.37 1.01 0.71
O 1.63 -0.81 0.31
H 1.64 1.20 2.88
H 2.37 -0.42 2.75
H 3.09 0.94 1.90

Saddle point (Å), 4.4 kcal/mol above the start
C -0.23 -0.57 -1.52
Br -0.85 -0.01 -3.91
O -1.34 -1.03 -1.04
C -2.26 -0.00 -0.63
H 0.03 0.47 -1.42
H 0.46 -1.30 -1.89
H -2.61 0.51 -1.53
H -1.75 0.67 0.05
H -3.08 -0.52 -0.14
C 2.02 0.27 2.20
C 1.00 0.22 1.06
O 0.17 1.15 0.99
O 1.12 -0.76 0.27
H 1.68 0.93 3.00
H 2.21 -0.73 2.59
H 2.96 0.66 1.81

Product (Å), -16.5 kcal/mol from the start
C 0.02 -0.54 -0.95
Br -0.98 0.51 -4.14
O -1.19 -1.01 -0.48
C -2.25 -0.07 -0.64
H -0.05 0.48 -1.33
H 0.42 -1.20 -1.72
H -2.36 0.20 -1.69
H -2.07 0.82 -0.04
H -3.15 -0.57 -0.29
C 2.05 0.14 2.06
C 0.95 0.33 1.05
O 0.14 1.22 1.10
O 1.02 -0.61 0.10
H 1.88 0.78 2.92
H 2.10 -0.90 2.37
H 3.00 0.40 1.60

Changing bonds at start, saddle and product (Å; atoms numbered as listed): C1–Br2 2.07, 2.54, 3.50; C1–O13 3.03, 2.25, 1.45